Loss of ethane, calculated (gas phase, no zero-point energy; products apart; closed-shell steps only; ±0.03 eV)

reaction energy in eV
CCC(O)(ON)N(C)SC>>CC.CSN(C)C(=O)ON  -0.16
CCC/C(=N\N)C(C)=O>>C=C(N=N)C(C)=O.CC  1.49
CC/C(S)=C/CP>>CC.PCC=C=S  1.13
CCC(O)(F)CO>>CC.O=C(F)CO  0.44
CCC1(N)C=CCC1=O>>CC.NC1=CC=CC1=O  0.84
CCC(C)(S)SNNC>>CC.CNNSC(C)=S  0.47
CCC1(OC)CCCC=C1Cl>>CC.COC1=CCCC=C1Cl  0.87
CC/C=N/C(C)SNC>>CC.CC1N=CN(C)S1  0.14